Isomers by computed energy, kJ/mol (gas phase, no zero-point energy; best shapes found; machine-learned potential, ±2 kJ/mol)

O=C(CC1CCCC1)OO < C=CCCCCC(=O)OO < C=C[C@H]1CCC[C@]1(O)OO
0, 67, 97

CC1=[O+][C@H]2CC[C@@](C)(C1)C2 < CC(=O)CC1CC[C+](C)C1 < CC(=O)C[C@H]1[CH+]C[C@H](C)C1
0, 104, 162

C[C@@H]1CC([C@@](C)(N)[SiH3])=NN1 < CC(N)([SiH3])C1=NNCCC1 < C[C@H]1C[C@@H]([C@@](C)(N)[SiH3])N=N1 < C=CCN/N=C/C(C)(N)[SiH3] < C=CCN/N=C\C(C)(N)[SiH3] < C=CC[C@H](N=N)[C@@](C)(N)[SiH3]
0, 9, 18, 114, 116, 120

C[C+]1C[C@H]2CC[C@]1(C)C2 < C[C+]1CC[C@H]2CC[C@@H]1C2 < [CH2+]/C(C)=C1/CCC(C)C1 ≈ [CH2+]/C(C)=C1\CCC(C)C1 < CC1=CCC([C+](C)C)C1 < C[C+]1CC[C@]2(C)CC[C@H]12 < C=C(C)C1CC[C+](C)C1 < [CH2+][C@@]1(C)[C@H]2C[C@H](C)C[C@H]21 < C=C(C)CC/C=C(\[CH2+])C
0, 9, 54, 54, 63, 80, 90, 109, 182

COC(=O)C1CC[C+](C)C1 < COC(=O)C1C[CH+]CCC1 < C=C(C)CC1CO/C1=[O+]\C
0, 47, 79

CC1CC=[S+]CC1 < CC1CCC(=[SH+])C1 < CC1CCC2[SH+]C12 < CC1CC2CC1[SH+]2 < C[C+]1CCC(S)C1 < SC1CC[CH+]CC1 < C=C(C)CC1C[SH+]1 < C=C(C)CCC=[SH+]
0, 16, 23, 58, 87, 110, 114, 129

C=C=NC(=S)C(C)C(N)=O < C=C=NC(=S)C(C)C(=N)O < C#C/N=C(\S)C(C)C(=N)O
0, 54, 89

C[C@@H](F)[C@H](N)CN(C)C=O < CN1CO[C@](C)(F)[C@H](N)C1 < C/C(F)=C(\N)CN(C)CO < CC(F)OCN(C)CC=N < CN(C)COC(C)(F)C=N < C=C(F)C(N)CN(C)CO
0, 27, 104, 109, 114, 133

COC1=POCC1 < CO/C(C)=P/C=O < C=C(OC)P1CO1 < C=C(OC)PC=O
0, 70, 93, 97

C/N=C/NC(C)=O < CN/C=N/C(C)=O < C/N=C/N=C(\C)O < C/N=C/OC(C)=N < C=C(O)N/C=N/C < C=C([O-])/[NH+]=C\NC
0, 9, 60, 83, 92, 156